Computed reactions, easiest found (electronic energies, gas phase; reactants and products apart; closed-shell steps only)

reaction, barrier, reaction energy (kJ/mol)
C/C=C1/OC=NC1=O -> C/C=C1\O\C1=N\C=O | 251 ± 2 | 208 ± 2
C/C=C1/OC=NC1=O -> CC1OC2=C1OC=N2 | 329 ± 2 | 251 ± 2
C[C@H](CF)[C@H](S)Cl -> CC(C=S)CF.Cl | 184 ± 2 | 68 ± 2
C[C@H](CF)[C@H](S)Cl -> C/C(=C\S)CF.Cl | 200 ± 2 | 65 ± 2
C[C@H](CF)[C@H](S)Cl -> C=C(C)C(S)Cl.F | 270 ± 2 | 50 ± 2
C[C@H](CF)[C@H](S)Cl -> C/C(=C/Cl)CF.S | 305 ± 9 | 82 ± 2
C[C@H](CF)[C@H](S)Cl -> CC(CF)C(=S)Cl.[H][H] | 367 ± 2 | 128 ± 2
C[C@H](CF)[C@H](S)Cl -> C[C@H](F)C[C@H](S)Cl | 390 ± 2 | -16 ± 2
C[C@H](CF)[C@H](S)Cl -> C[C@@H](Cl)[C@@H](S)CF | 416 ± 2 | -11 ± 2
C=NC(S)OC.CSN=C(F)F -> C=NC(OC)SC(F)(F)NSC | 177 ± 4 | -77 ± 4
C[C@]1(Cl)OC[C@@]12CO2 -> C=C1OCC12CO2.Cl | 168 ± 2 | 92 ± 2
C[C@]1(Cl)OC[C@@]12CO2 -> CC1(Cl)CC(=O)CO1 | 248 ± 9 | -192 ± 2
C[C@]1(Cl)OC[C@@]12CO2 -> C[C@]1(Cl)OC[C@@H]1C=O | 264 ± 9 | -88 ± 2
C[C@]1(Cl)OC[C@@]12CO2 -> C/C(Cl)=C1/CO1.C=O | 279 ± 9 | 105 ± 2
C[C@]1(Cl)OC[C@@]12CO2 -> C=C(Cl)C1(CO)CO1 | 282 ± 2 | -15 ± 2
C[C@]1(Cl)OC[C@@]12CO2 -> CC1(Cl)OC=C1CO | 310 ± 2 | -21 ± 2
N#C[C@]12CC=C(F)[C@H]1C2 -> N#CC1=CCC(F)=CC1 | 210 ± 3 | -64 ± 3
N#C[C@]12CC=C(F)[C@H]1C2 -> N#CC1C=CC(F)=CC1 | 214 ± 3 | -40 ± 3
N#C[C@]12CC=C(F)[C@H]1C2 -> C=C/C(F)=C\C(=C)C#N | 246 ± 9 | 26 ± 3
N#C[C@]12CC=C(F)[C@H]1C2 -> N#CC1=CC=C(F)CC1 | 277 ± 3 | -66 ± 3
N#C[C@]12CC=C(F)[C@H]1C2 -> CC1(C#N)C=CC(F)=C1 | 280 ± 3 | -27 ± 3
CC(=N)C(Cl)C#C/C=C\CF -> CC(=N)C(Cl)C=C=C/C=C/F | 204 ± 3 | -10 ± 3
CC(=N)C(Cl)C#C/C=C\CF -> C/C(N)=C(\Cl)C#C/C=C\CF | 242 ± 3 | -21 ± 3
CC(=N)C(Cl)C#C/C=C\CF -> C=CC=C=C(F)C(Cl)C(C)=N | 292 ± 3 | 9 ± 3
CC(=N)C(Cl)C#C/C=C\CF -> N=C1C[C@H](CF)C=C=C[C@@H]1Cl | 487 ± 3 | -24 ± 3
C/N=C(\Br)SC -> CBr.CN=C=S | 275 ± 2 | 25 ± 2
CSC1(SS)CN1 -> CSC(=[NH2+])CS[S-] | 193 ± 9 | -40 ± 2
CSC1(SS)CN1 -> CSC1=NC1.SS | 228 ± 2 | 110 ± 2
CSC1(SS)CN1 -> CS(=S)C1(S)CN1 | 256 ± 9 | 47 ± 2
CSC1(SS)CN1 -> C/N=C(/SC)SS | 280 ± 2 | -60 ± 2
CSC1(SS)CN1 -> CNCC(=S)SS | 305 ± 2 | -46 ± 2